Isomers by computed energy, kcal/mol (gas phase, electronic energies; best shapes found; from a machine-learned potential, ±0.6 kcal/mol)

C/C=C1/CCCC(CC)C1 < C=C(CC)CCC/C=C/C < C=C(CC)CC/C=C/CC
0, 21, 22

---

CSC1CC(C)(C)NC(=O)N1 < CSC(C)NC(=O)N=C(C)C < CSC(C)/N=C(\[O-])[NH+]=C(C)C
0, 16, 41

---

C=CC([SiH3])=C=NC < C=CC#CN(C)[SiH3] < CC=C=C1[SiH2]N1C < C=[N+]([SiH3])[C-]=C=CC
0, 7, 20, 45

---

C[C@]1(Cl)CC[C@H](N)OC1 < C[C@@H]1CO[C@@H](N)C[C@@H]1Cl < CCC(C)(Cl)COC=N < CC(Cl)(CO)CCC=N < CC(Cl)(CO)C/C=C/N < CC(Cl)(CO)CC[C]N
0, 2, 11, 15, 16, 44

---

C[C@H]1[C@H](N)[C@]1(C=S)C(O)=S < C[C@H]1[C@H](N)[C@]1(C=S)C(=O)S < C[C@H]1[C@@H]2N[C@](O)(S)[C@]12C=S
0, 1, 24

---

C/C=C/[SiH](N)F < CC[C@H]1N[Si@@H]1F < C=C[CH-][SiH]([NH3+])F
0, 37, 49